Easiest calculated reactions found for NCS(=O)(=O)Cl, by partner (electronic energies, gas phase; relative to separate molecules; products apart, ions in contact; closed-shell steps only; ±3 kJ/mol)

| partner | products | barrier (kJ/mol) | reaction energy (kJ/mol) |
|---|---|---|---|
| hydroxylamine | C=N.O=S=O.[Cl-].[NH3+]O | 33 | -43 |
| phosphoric acid | O=S(=O)(Cl)CNP(O)(O)(O)O | 107 | 55 |
| ethanol | CCOS(=O)(=O)CN.Cl | 123 | -36 |
| hydroxyborane | NC[SH](=O)=O.OBCl | 151 | -101 |
| 2-methoxybutadiene | COC1=CCOS(=O)(Cl)(CN)C1 | 195 | 146 |
| methyl vinyl ether | COCCOS(=O)(Cl)=CN | 277 | 144 |